[2+2] cycloaddition, calculated (gas phase, no zero-point energy; relative to separate molecules; closed-shell steps only)

barrier, reaction energy in kJ/mol
C=P(C)(C)C.O=C(O)CS>>CP1(C)(C)CC(O)(CS)O1  8 ± 3  -91 ± 3
C/C(C#N)=C\S.CC1=C(F)S1>>C[C-]1[S+]2C(C)(C#N)C(S)C12F  58 ± 3  -33 ± 3
OC1=C=NN=C1.S=C/C=C1\CN1>>O[C@@]12C=NN=C1S[C@@H]2/C=C1\CN1  62 ± 9  -282 ± 9
BO.CC(=O)O>>CC1(O)O[BH2-][OH+]1  74 ± 2  +62 ± 2
BO.O=C(O)CCl>>OC1(CCl)O[BH2-][OH+]1  77 ± 2  +51 ± 2
BO.O=C(O)CC(=O)O>>O=C(O)CC1(O)O[BH2-][OH+]1  78 ± 3  +55 ± 3
C=C=CS.NC1=CC(F)N1>>C=C1[C@@H](S)[C@@H]2[C@@H](F)N[C@]12N  140 ± 3  -151 ± 3
C=P.O=C(O)CC1CC1>>OC1(CC2CC2)CPO1  149 ± 3  -59 ± 3
C=P.CCC(=O)O>>CCC1(O)CPO1  151 ± 2  -54 ± 2
C=P.CC(=O)O>>CC1(O)CPO1  155 ± 2  -54 ± 2
C=CC=C.O=C(O)CF>>C=C[C@@H]1C[C@](O)(CF)O1  246 ± 3  +28 ± 3
C=COC.O=C(O)CO>>CO[C@@H]1CO[C@]1(O)CO  303 ± 2  +45 ± 2